Computed activation energies (electronic energies, gas phase; relative to separate molecules)

CS(=O)(=O)C=C=CN

| product | barrier (kcal/mol) |
|---|---|
| CS12([O-])=CC1(C=[NH2+])O2 | 48.9 ± 0.6 |
| CS(=O)(=O)/C=C\[C]N | 50.9 ± 0.6 |
| CS(=O)(O)=CC#CN | 52.2 ± 0.6 |
| CS(=O)(O)=C=C=CN | 60.2 ± 0.6 |
| CS(=O)([O-])=C=CC=[NH2+] | 66.3 ± 0.6 |

FC=C=CS

| product | barrier (kcal/mol) |
|---|---|
| F/C=C\C=S | 43.4 ± 0.4 |
| F/C=C/C=S | 43.6 ± 0.4 |
| C#CC=S.F | 49.7 ± 0.3 |
| FCC1=CS1 | 52.2 ± 0.4 |
| C#CC(F)S | 60.4 ± 0.5 |
| FC#CC=S.[H][H] | 75.0 ± 0.4 |

CC(C)NS.N#COCN1NO1

| product | barrier (kcal/mol) |
|---|---|
| CC(C)NSC(=N)OCN1NO1 | 36.9 ± 0.8 |